Lowest calculated barriers found (gas phase, no zero-point energy; ±2 kJ/mol)

Start: CC1OCBN1C
- C/C=[N+](\C)[BH2-]C=O: barrier 186 kJ/mol, energy change 107 kJ/mol
- CC1=[N+](C)[BH2-]CO1: barrier 240 kJ/mol, energy change 40 kJ/mol
- C=CN(C)BCO: barrier 291 kJ/mol, energy change 55 kJ/mol
- C=COCBNC: barrier 314 kJ/mol, energy change 52 kJ/mol